Calculated reaction path (gas phase, electronic energies; ±0.5 kcal/mol)

SC1C=COC1 → SC1C=CCO1 ([1,3] shift of a group)

12
reactant, positions in Å
O 1.661 0.160 0.054
C 1.098 0.623 -1.094
C -0.211 0.402 -1.213
C -0.690 -0.234 0.061
C 0.647 -0.646 0.687
S -1.617 1.029 1.007
H 1.776 1.129 -1.761
H -0.842 0.720 -2.023
H -1.344 -1.087 -0.091
H 0.702 -0.480 1.758
H 0.862 -1.690 0.452
H -2.123 0.202 1.930

12
transition state, 44.2 kcal/mol above the reactant
O 1.507 0.058 0.131
C 0.848 0.782 -0.754
C -0.325 0.186 -1.207
C -0.558 -0.866 -0.356
C 0.675 -1.082 0.452
S -1.226 1.361 1.044
H 1.335 1.683 -1.087
H -1.002 0.617 -1.922
H -1.398 -1.540 -0.360
H 0.516 -1.083 1.525
H 1.222 -1.977 0.146
H -1.674 1.988 2.154

12
product, 0.8 kcal/mol relative to the reactant
O 1.093 0.084 0.507
C 0.231 0.968 -0.171
C -0.654 0.089 -1.001
C -0.491 -1.172 -0.614
C 0.541 -1.232 0.469
S -0.846 1.945 0.948
H 0.837 1.673 -0.736
H -1.342 0.469 -1.738
H -1.021 -2.035 -0.986
H 0.100 -1.491 1.436
H 1.353 -1.928 0.258
H 0.119 2.757 1.393

Changing bonds at start, saddle and product (Å; atoms numbered as listed): C4–S6 1.83, 2.71, 3.50; C2–S6 3.46, 2.80, 1.84


C1CC2(CCO2)CNO1 → C=C1CCONC1.C=O (retro-[2+2] cycloaddition)

20
reactant, positions in Å
C -0.662 -1.566 -1.338
C -0.906 -1.008 0.053
C 0.031 0.155 0.284
C -0.131 0.987 1.562
C -0.365 2.165 0.610
O -0.345 1.296 -0.546
C 1.451 -0.261 -0.049
N 1.571 -0.815 -1.391
O 0.700 -1.941 -1.513
H -1.233 -2.476 -1.515
H -0.939 -0.823 -2.094
H -0.710 -1.780 0.800
H -1.940 -0.676 0.155
H -0.995 0.711 2.160
H 0.752 1.047 2.193
H -1.319 2.682 0.701
H 0.444 2.893 0.572
H 2.116 0.602 0.004
H 1.801 -1.016 0.658
H 1.215 -0.123 -2.051

20
transition state, 58.6 kcal/mol above the reactant
C -0.590 -1.561 -1.288
C -0.882 -1.072 0.121
C 0.102 -0.080 0.596
C -0.235 0.886 1.568
C -0.367 2.029 0.190
O -0.747 1.354 -0.871
C 1.492 -0.224 0.086
N 1.557 -0.626 -1.310
O 0.798 -1.824 -1.464
H -1.089 -2.507 -1.487
H -0.923 -0.808 -2.004
H -0.797 -1.907 0.832
H -1.886 -0.659 0.208
H -1.202 0.774 2.045
H 0.559 1.267 2.199
H -1.019 2.848 0.535
H 0.684 2.356 0.234
H 2.044 0.708 0.207
H 1.992 -0.988 0.689
H 1.045 0.087 -1.835

20
product, 11.9 kcal/mol relative to the reactant
C -0.727 -1.569 -0.972
C -0.821 -1.379 0.538
C 0.134 -0.302 0.958
C -0.192 0.708 1.765
C -0.274 2.678 -0.971
O -0.325 1.885 -1.879
C 1.496 -0.457 0.341
N 1.449 -0.689 -1.104
O 0.616 -1.817 -1.370
H -1.290 -2.441 -1.299
H -1.108 -0.685 -1.495
H -0.536 -2.321 1.014
H -1.842 -1.140 0.834
H -1.184 0.790 2.189
H 0.536 1.460 2.045
H -1.154 3.264 -0.669
H 0.652 2.850 -0.404
H 2.109 0.431 0.504
H 2.014 -1.312 0.779
H 0.983 0.099 -1.553

Changing bonds at start, saddle and product (Å; atoms numbered as listed): C3–O6 1.46, 2.22, 3.61; C4–C5 1.53, 1.80, 3.37


O=[N+](CCl)OCO → O=CO.[OH+]=NCCl (loss of formic acid)

12
reactant, positions in Å
C 1.341 0.995 1.354
Cl 1.597 -0.280 2.507
N 0.794 0.364 0.097
O -0.462 0.099 0.153
O 1.480 0.108 -0.837
H 2.275 1.460 1.056
H 0.589 1.697 1.699
C -1.037 -0.740 -1.088
O -2.232 -1.149 -0.699
H -0.988 -0.022 -1.902
H -0.334 -1.561 -1.167
H -2.920 -0.502 -0.891

12
transition state, 47.6 kcal/mol above the reactant
C 1.286 0.867 1.279
Cl 1.184 -0.707 2.031
N 0.651 0.788 -0.059
O -0.664 0.598 0.012
O 1.145 0.092 -0.986
H 2.317 1.151 1.101
H 0.738 1.612 1.846
C -1.048 -0.444 -0.834
O -2.081 -1.047 -0.315
H -1.021 -0.215 -1.900
H 0.305 -0.879 -0.912
H -2.712 -1.348 -0.983

12
product, -15.3 kcal/mol relative to the reactant
C 1.394 0.581 1.016
Cl 1.861 -0.848 1.924
N 0.834 0.268 -0.308
O -0.818 -0.209 0.243
O 1.313 -0.804 -0.830
H 2.283 1.168 0.787
H 0.667 1.166 1.564
C -1.611 0.081 -0.661
O -2.859 -0.193 -0.499
H -1.270 0.559 -1.580
H 1.701 -1.374 -0.113
H -3.393 0.073 -1.260

Changing bonds at start, saddle and product (Å; atoms numbered as listed): N3–O4 1.28, 1.33, 1.81; C8–H11 1.08, 1.42, 3.66; O5–H11 2.49, 1.29, 0.99